[1,4] hydrogen shift: 12 computed examples (gas phase, electronic energies; closed-shell steps only; from a machine-learned potential)

barrier, reaction energy in kJ/mol
[BH3-]O[N+](=O)CC(=O)O → BON(O)CC(=O)O: 103 ± 2, -160 ± 2
C[C@H]1C=CN[C@@]1(F)S → C[C@H]1CC=[NH+][C@@]1(F)[S-]: 134 ± 2, 60 ± 2
[BH3-]N(C)C#[NH+] → BN(C)[C]N: 179 ± 2, -35 ± 1
C=C([O-])S(C)(=O)=O → C=S(=O)([O-])C(C)=O: 182 ± 2, 67 ± 2
CSC=C=CN=O → C[S+]=C=C=CN[O-]: 214 ± 3, -20 ± 2
C=CC(=S)NN → C/C=C(/[S-])N=[NH2+]: 217 ± 2, 93 ± 2
COC#CNO → C=[O+]/[C-]=C/NO: 229 ± 2, 150 ± 2
CCOC1(N)S[SiH2]C=C1C → CCOC1([NH3+])S[SiH]=C[C-]1C: 231 ± 3, 192 ± 3
CCCN(C)C#CCCl → C=[N+](/[C-]=C/CCl)CCC: 258 ± 3, 98 ± 3
COC(=O)N=C=C=S → C=[O+]/C(O)=N\C#C[S-]: 263 ± 9, 190 ± 9
C/C=C1\SCNC1=S → C=CC1=C([S-])NC[SH+]1: 267 ± 2, 210 ± 2
C/C=C1\SCNC1=S → CCc1sc[nH+]c1[S-]: 344 ± 2, 20 ± 2